Computed activation energies (gas phase, no zero-point energy; relative to separate molecules; machine-learned potential, ±0.02 eV)

NC[CH:1](F)[F:2].O[BH2:3] → NC[CH2:1]F.O[BH:3][F:2] (exchange): broken C1–F2, B3–H4; formed C1–H4, F2–B3; activation energy 2.15 eV

B[OH:3].NC[CH:1](F)[F:2] → B[O:3][CH:1](F)CN.[FH:2] (exchange): broken C1–F2, O3–H4; formed C1–O3, F2–H4; activation energy 2.90 eV